Isomers by computed energy, eV (gas phase, no zero-point energy; best shapes found)

| isomer | energy |
|---|---|
| CC(C)CC(=O)OC(=O)CCl | 0.00 |
| CC(C)CC(=O)O/C(O)=C\Cl | 0.64 ± 0.03 |
| CC(C)/C=C(/O)OC(=O)CCl | 0.85 ± 0.03 |

---

| isomer | energy |
|---|---|
| C=C[CH+]C | 0.00 |
| C=C([CH2+])C | 0.43 ± 0.01 |

---

| isomer | energy |
|---|---|
| C[C@H](O)[C@@H](N=C=O)C(N)=O | 0.00 |
| C[C@H](O)[C@H]1NC(=O)OC1=N | 0.07 ± 0.03 |
| C[C@H](O)[C@H](C#N)NC(=O)O | 0.18 ± 0.03 |
| C[C@@H]1O[C@]2(N)OC(=O)N[C@H]12 | 0.51 ± 0.03 |
| C[C@H](O)[C@@H](N=C=O)C(=N)O | 0.66 ± 0.03 |
| C[C@H](O)[C@H]1N=C(O)OC1=N | 0.74 ± 0.03 |

---

| isomer | energy |
|---|---|
| FCCC=C=S | 0.00 |
| C=C=C(S)CF | 0.54 ± 0.02 |
| FCCC#CS | 0.54 ± 0.02 |
| FC(S)=C1CC1 | 0.76 ± 0.02 |
| FC/C=C/[C]S | 1.79 ± 0.02 |